Calculated reactions, lowest barriers found (gas phase, electronic energies; products apart; closed-shell steps only; from a machine-learned potential, ±0.6 kcal/mol)

COC(=O)CC(=O)OC(=O)CC(C)=O
→ COC(=O)CC(=O)OC(=O)/C=C(\C)O: reaction energy 6 kcal/mol   Ea = 60 kcal/mol
→ COC(=O)CC(=O)OC(=O)/C=C(/C)O: reaction energy -3 kcal/mol   Ea = 63 kcal/mol
→ COC(=O)CC(=O)CC(C)=O.O=C=O: reaction energy -10 kcal/mol   Ea = 67 kcal/mol
→ COC(=O)CC(=O)O/C(O)=C/C(C)=O: reaction energy 4 kcal/mol   Ea = 67 kcal/mol
→ CC(=O)CC(=O)OC(=O)C=C=O.CO: reaction energy 36 kcal/mol   Ea = 68 kcal/mol
→ C.COC(=O)CC(=O)OC(=O)C=C=O: reaction energy 22 kcal/mol   Ea = 90 kcal/mol